Substituent effects on [R]C1C(=O)NC(=O)C1S ([1,3] hydrogen shift), calculated (gas phase, electronic energies; closed-shell steps only; lowest routes found; from a machine-learned potential, ±0.03 eV)

R = trimethylsilyl: C[Si](C)(C)[C@H]1C(=O)NC(=O)[C@@H]1S → C[Si](C)(C)[C@H]1C(=O)N=C(O)[C@@H]1S

barrier, reaction energy (eV)
- methoxymethyl  2.41  0.73
- trimethylsilyl  2.49  0.73
- methyl  2.40  0.73
- cyanomethyl  2.55  0.72
- cyclopropyl  2.41  0.74
- H  2.41  0.73